Loss of acetic acid, calculated (gas phase, no zero-point energy; products apart; closed-shell steps only; ±0.5 kcal/mol)

reaction energy, barrier in kcal/mol
CC(=O)OC(C)COc1ccccc1 | C/C=C/Oc1ccccc1.CC(=O)O | 16 | 54
CC(=O)OC(C)Cc1cccs1 | C=CCc1cccs1.CC(=O)O | 20 | 52
CC#CCC(C)OC(C)=O | C=CCC#CC.CC(=O)O | 19 | 53
CC(=O)OC(C)CC(C)(C)C | C/C=C/C(C)(C)C.CC(=O)O | 16 | 64
C=C(C)CC(C)OC(C)=O | C=CCC(=C)C.CC(=O)O | 19 | 53
CC(=O)OC(C)C[N+](=O)[O-] | C=C/C=[N+](/[O-])O.CC(=O)O | 27 | 80
CC(=O)OC(C)Cc1cccs1 | C/C=C\c1cccs1.CC(=O)O | 16 | 51
CC(=O)OCC(C)OC(C)=O | C=C(C)OC(C)=O.CC(=O)O | 16 | 60
CC(=O)OC(C)CCC(=O)O | C=CCCC(=O)O.CC(=O)O | 19 | 52
CC(=O)OC(C)CP(C)C | C=CCP(C)C.CC(=O)O | 18 | 50